Lowest calculated barriers found (gas phase, no zero-point energy; products apart; closed-shell steps only; machine-learned potential)

# C=C1C(=O)SC12CC2
- O=C1SC2=C1CCC2: ΔE = -0.45 ± 0.02 eV, activation energy 2.42 ± 0.09 eV  ([1,3] shift of a group)
- C=C1C(=O)CCC1=S: ΔE = -0.88 ± 0.02 eV, activation energy 2.74 ± 0.03 eV
- C=C=C1CC1.O=C=S: ΔE = 0.93 ± 0.03 eV, activation energy 2.84 ± 0.03 eV  (retro-[2+2] cycloaddition)
- C=CC1=C(C)C(=O)S1: ΔE = -0.39 ± 0.02 eV, activation energy 3.13 ± 0.09 eV

---

# CCC(N)=C=C(C)C
- CCC(=N)C=C(C)C: ΔE = -0.75 ± 0.02 eV, activation energy 2.27 ± 0.02 eV  ([1,3] hydrogen shift)
- C/C=C(\[NH3+])[C-]=C(C)C: ΔE = 2.61 ± 0.02 eV, activation energy 3.37 ± 0.02 eV  ([1,3] hydrogen shift)
- CC(C)C1=C(N)CC1: ΔE = -0.29 ± 0.02 eV, activation energy 4.14 ± 0.02 eV